Calculated reactions (electronic energies, gas phase; relative to separate molecules; closed-shell steps only; from a machine-learned potential)

Reactant: CC1(C)CCP1O
Product: C=C(C)CCPO
Barrier: 215 ± 9 kJ/mol

Reactant: CC1(C)CCP1O
Product: CCC(C)(C)P=O
Barrier: 257 ± 2 kJ/mol

Reactant: CC1(C)CCP1O
Product: CC(C)CCP=O
Barrier: 263 ± 2 kJ/mol

Reactant: CC1(C)CCP1O
Product: CC(C)C/C=P/O
Barrier: 393 ± 2 kJ/mol

Reactant: C#CCOC(C)C
Product: C=C=C.CC(C)=O
Barrier: 192 ± 1 kJ/mol

Reactant: C#CCOC(C)C
Product: C=C=COC(C)C
Barrier: 284 ± 1 kJ/mol

Reactant: C#CCOC(C)C
Product: C=C1COC(C)C1
Barrier: 328 ± 8 kJ/mol

Reactant: CCC(=O)CC(CC)CCF
Product: C=CC(CC)CC(=O)CC.F
Barrier: 258 ± 3 kJ/mol

Reactant: CCC(=O)CC(CC)CCF
Product: C/C=C(/O)CC(CC)CCF
Barrier: 291 ± 3 kJ/mol

Reactant: CCC(=O)CC(CC)CCF
Product: C=C.CCC(CC=O)CCF
Barrier: 363 ± 3 kJ/mol

Reactant: CCC(=O)CC(CC)CCF
Product: CC.CCC(C=C=O)CCF
Barrier: 381 ± 3 kJ/mol

Reactant: CCC(=O)CC(CC)CCF
Product: CC.CCC(=O)/C=C/CCF
Barrier: 410 ± 3 kJ/mol

Reactant: CCC(=O)CC(CC)CCF
Product: CCCC(CC)CCF.[C-]#[O+]
Barrier: 437 ± 9 kJ/mol

Reactant: C[C@@H](O)[C@](O)(F)N(C)C
Product: CC(O)C(=O)N(C)C.F
Barrier: 52 ± 3 kJ/mol

Reactant: COCC(F)(CS)C(=O)OC
Product: C=S.COC/C(F)=C(\O)OC
Barrier: 246 ± 3 kJ/mol

Reactant: COCC(F)(CS)C(=O)OC
Product: CO/C=C(\CS)C(=O)OC.F
Barrier: 257 ± 3 kJ/mol

Reactant: COCC(F)(CS)C(=O)OC
Product: CO/C=C(/CS)C(=O)OC.F
Barrier: 275 ± 3 kJ/mol

Reactant: COCC(F)(CS)C(=O)OC
Product: C=C(F)C(=O)OC.C=S.CO
Barrier: 310 ± 9 kJ/mol

Reactant: COCC(F)(CS)C(=O)OC
Product: CO[C@@]1(O)COC[C@]1(F)CS
Barrier: 356 ± 3 kJ/mol

Reactant: COCC(F)(CS)C(=O)OC
Product: C=S.COCC(F)C(=O)OC
Barrier: 371 ± 3 kJ/mol

Reactant: COCC(F)(CS)C(=O)OC
Product: COC(=O)[C@@](F)(CO)[C@@H](C)S
Barrier: 441 ± 3 kJ/mol

Reactant: CS/C(N)=C/C(C)ON
Product: C/C=C/C(N)SC.N=O
Barrier: 212 ± 3 kJ/mol

Reactant: CS/C(N)=C/C(C)ON
Product: C[C@@H](ON)[C@@H](C)C(N)=S
Barrier: 286 ± 9 kJ/mol

Reactant: CS/C(N)=C/C(C)ON
Product: CC(C=C=N)ON.CS
Barrier: 288 ± 3 kJ/mol

Reactant: CS/C(N)=C/C(C)ON
Product: C.CSC(=N)/C=C\ON
Barrier: 311 ± 3 kJ/mol

Reactant: O=C(F)C(=O)F
Product: O=C(F)F.[C-]#[O+]
Barrier: 199 ± 2 kJ/mol

Reactant: OC1N=CSN1.[C-]#[N+]CC(=O)F
Product: O=C(F)CN[C]C1N=C(O)NS1
Barrier: 200 ± 4 kJ/mol

Reactant: OC1N=CSN1.[C-]#[N+]CC(=O)F
Product: C#[N+]C[C@@]([O-])(F)N1SC=N[C@@H]1O
Barrier: 223 ± 4 kJ/mol

Reactant: CCOC(C#CN)(CC)CC
Product: CC=O.CCC(=C=CN)CC
Barrier: 182 ± 3 kJ/mol

Reactant: CCOC(C#CN)(CC)CC
Product: C=C.CCC(O)(C#CN)CC
Barrier: 291 ± 3 kJ/mol

Reactant: CCOC(C#CN)(CC)CC
Product: CCOC1(CC)C=C(N)CC1
Barrier: 299 ± 9 kJ/mol

Reactant: CCOC(C#CN)(CC)CC
Product: CCO[C@@]1(CC)[C@@H](C)[C@@H]1[C]N
Barrier: 299 ± 3 kJ/mol

Reactant: CCOC(C#CN)(CC)CC
Product: C#CN.C/C=C(/CC)OCC
Barrier: 355 ± 3 kJ/mol

Reactant: CCOC(C#CN)(CC)CC
Product: CCCCC(O)(C#CN)CC
Barrier: 468 ± 9 kJ/mol

Reactant: CC(N)(S)C(=O)O
Product: CC([NH3+])([S-])C(=O)O
Barrier: 122 ± 2 kJ/mol

Reactant: CC(N)(S)C(=O)O
Product: CC1(N)SC1(O)O
Barrier: 156 ± 2 kJ/mol

Reactant: CC(N)(S)C(=O)O
Product: CC(=N)C(=O)O.S
Barrier: 191 ± 9 kJ/mol

Reactant: CC(N)(S)C(=O)O
Product: C=C(N)C(=O)O.S
Barrier: 205 ± 2 kJ/mol

Reactant: CC(N)(S)C(=O)O
Product: CC(=[NH2+])C([O-])=S.O
Barrier: 208 ± 2 kJ/mol

Reactant: CCC[C@@H](C)[C@@](C)(O)F
Product: CCCC(C)C(C)=O.F
Barrier: 170 ± 3 kJ/mol

Reactant: CCC[C@@H](C)[C@@](C)(O)F
Product: C=C(O)C(C)CCC.F
Barrier: 216 ± 3 kJ/mol

Reactant: CCC[C@@H](C)[C@@](C)(O)F
Product: CCC/C(C)=C(/C)O.F
Barrier: 235 ± 3 kJ/mol

Reactant: CCC[C@@H](C)[C@@](C)(O)F
Product: C=C(F)C(C)CCC.O
Barrier: 319 ± 3 kJ/mol

Reactant: CCC[C@@H](C)[C@@](C)(O)F
Product: CCC/C(C)=C(\C)F.O
Barrier: 332 ± 3 kJ/mol

Reactant: CCC[C@@H](C)[C@@](C)(O)F
Product: CC(=O)F.CCCCC
Barrier: 367 ± 3 kJ/mol

Reactant: CCC[C@@H](C)[C@@](C)(O)F
Product: C.CCCC(C)C(=O)F
Barrier: 370 ± 3 kJ/mol

Reactant: CC(=N)/N=C/O.CSNNS
Product: CC(=N)NC=O.CSNNS
Barrier: 112 ± 3 kJ/mol

Reactant: CC(=N)/N=C/O.CSNNS
Product: C/C(N)=N/C(O)CSNNS
Barrier: 160 ± 3 kJ/mol